Loss of chloromethane: 4 computed examples (electronic energies, gas phase; products apart; closed-shell steps only; machine-learned potential, ±0.6 kcal/mol)

reaction energy in kcal/mol
C/C(N)=C/C(C)CCl → C/C=C\C(C)=N.CCl: 24
CN1C(C)(C)C1(C)Cl → CC1=NC1(C)C.CCl: 21
C=NCC(C)(N)CCl → C=NCC(C)=N.CCl: 21
C/N=C/C(C)(P)CCl → C/N=C/C(C)=P.CCl: 18